Loss of carbon dioxide, calculated (gas phase, electronic energies; products apart; closed-shell steps only; ±0.7 kcal/mol)

barrier, reaction energy in kcal/mol
C=C/C(=C/C)C(N)OC=O>>C=C/C(=C/N)CC.O=C=O  44.2  -19.6
C=C(O)C(ON)C(=O)O>>C=C(O)CON.O=C=O  75.8  -7.0
C=C(O)C(ON)C(=O)O>>C/C(O)=C/ON.O=C=O  26.6  -10.7
C=C(N)C(=C)N(C)C(=O)O>>C=C(N)/C(C)=N\C.O=C=O  29.8  -1.5